[R]C=CCCl with formic acid (addition): computed barriers against R (electronic energies, gas phase; relative to separate molecules; lowest routes found; from a machine-learned potential, ±0.7 kcal/mol)

R = trifluoromethoxy: FC(F)(F)O/C=C/CCl.O=CO → O=COC(CCCl)OC(F)(F)F

R,barrier / kcal/mol,reaction energy / kcal/mol
aminomethyl,32.6,-17.6
dihydroxyboryl,33.9,-14.1
trifluoromethoxy,34.5,-19.5
oxiranyl,37.7,-14.8
methoxycarbonyl,40.6,-13.4